Calculated reactions, lowest barriers found (gas phase, electronic energies; products apart; from a machine-learned potential, ±3 kJ/mol)

Start: CN(O)C(C=O)C(=O)F

| product | barrier (kJ/mol) | reaction energy (kJ/mol) |
|---|---|---|
| C/N=C\C(=O)F.O=CO | 173 | -129 |
| CN1OC(=O)C1C=O.F | 198 | 51 |
| C/N=C(\C=O)C(=O)F.O | 202 | -83 |
| CN=O.O=C/C=C(/O)F | 202 | 150 |
| C/N=C/C=O.O=C(O)F | 210 | -123 |
| C=NO.O=C(F)/C=C\O | 218 | 7 |
| C=NC(C=O)C(=O)F.O | 261 | -81 |